Addition, calculated (electronic energies, gas phase; relative to separate molecules; ±0.8 kcal/mol)

reaction energy in kcal/mol
C=CC(=O)PF.SC1CN=C1Cl>>O/C(=C\CSC1CN=C1Cl)PF  -19
C=C=C(F)NS.C=NC1C=N1>>C=C(CNC1C=N1)/C(F)=N\S  -49
C=NC(C)(C)N.OC1CNBO1>>CN(B1NCC(O)O1)C(C)(C)N  -43
CS/C=C1/CO1.O=NC(=S)SS>>CSCC1(SSC(=S)N=O)CO1  -36
C=C=CPC.C=CC/C=C\F>>C#CC(CCC/C=C\F)PC  -22
C=NCCCCl.S=C=C1SC1S>>SC1S/C1=C/SC/N=C/CCCl  -31